Lowest calculated barriers found (gas phase, electronic energies; products apart; machine-learned potential, ±0.6 kcal/mol)

C#CCOS(=O)(=O)O
→ C#CCO.O=S(=O)=O: activation energy 37.6 kcal/mol   ΔE = +26.1 kcal/mol
→ C=C=COS(=O)(=O)O: activation energy 40.5 kcal/mol   ΔE = +1.1 kcal/mol  ([3,3] sigmatropic shift)
→ C=C1COS(=O)(=O)O1: activation energy 49.2 kcal/mol   ΔE = -21.8 kcal/mol
→ O=S(=O)(O)OC1=CC1: activation energy 62.7 kcal/mol   ΔE = +22.0 kcal/mol